Loss of hydrogen chloride, calculated barrier (gas phase, electronic energies; closed-shell steps only)

(barrier; kJ/mol)
ClC1OCNSCO1 | C=NSCOC=O.Cl | 95 ± 2
C=CC(O)(Cl)C#CCCN | C=CC(=O)C#CCCN.Cl | 98 ± 3
OCC1(Cl)COBO1 | Cl.OCC1=COBO1 | 178 ± 2
CC#CC/C=C\CCl | C=C/C=C/C#CC.Cl | 182 ± 2
OCC1(Cl)COBO1 | Cl.O/C=C1/COBO1 | 198 ± 2
CCC1=N[C@H](Cl)C[C@@H]1N=S | C/C=C1\N=CCC1N=S.Cl | 223 ± 9
C=C/C(CCl)=C(/C)CCl | C=C/C(=C/Cl)C(=C)C.Cl | 242 ± 3
CC(C)(Cl)C(Cl)CCCl | CC(C)(Cl)/C=C/CCl.Cl | 245 ± 3
C=C[C@H](C#N)[C@@H](Cl)CC | C=CC(C#N)/C=C\C.Cl | 264 ± 3
C=C1O[C@H](O)[C@]1(Cl)C(C)C | C=C1OC(O)=C1C(C)C.Cl | 271 ± 3